C=C/C=C/B(O)O with 6 partners: lowest computed barriers found (electronic energies, gas phase; reactants and products apart; machine-learned potential, ±0.8 kcal/mol)

furan: OB(O)/C=C/[C@H]1C[C@@H]2C=C[C@H]1O2, barrier 23 kcal/mol, ΔE -10 kcal/mol
hydrogen sulfide: C=C/C=C/B(O)S.O, barrier 34 kcal/mol, ΔE 12 kcal/mol
hydrogen cyanide: OB(O)C1C=CCN=C1, barrier 29 kcal/mol, ΔE -24 kcal/mol
boron trifluoride: C=C[C@H](F)[C@H](B(O)O)B(F)F, barrier 35 kcal/mol, ΔE 20 kcal/mol
cyclopentadiene: OB(O)[C@H]1C=CC[C@@H]2C=CC[C@@H]21, barrier 22 kcal/mol, ΔE -32 kcal/mol
1,3-butadiene: C=C[C@H]1CCC=C[C@@H]1B(O)O, barrier 19 kcal/mol, ΔE -38 kcal/mol